[R]CC=NO ([1,3] hydrogen shift): computed barriers against R (gas phase, no zero-point energy; closed-shell steps only; lowest routes found; ±2 kJ/mol)

R = carboxymethyl: O=C(O)CC/C=N/O → O=C(O)C/C=C/NO

R,barrier relative to R = H / kJ/mol,reaction energy / kJ/mol
vinyl,-27,34
propynyl,-27,37
methoxymethyl,-4,57
methoxycarbonyl,-35,32
cyano,-34,31
methoxy,-18,47
acetyl,-38,31
ethyl,-4,56
isopropyl,-3,57
2-hydroxyethyl,-8,58
H,0,61
carboxymethyl,-4,59
chloromethyl,-12,53
oxiranyl,-11,50
fluoromethyl,-6,53
dimethylamino,-19,45
(R = H: 295 kJ/mol)